COC(=O)/C=C\C#N with 5 partners: lowest calculated barriers found (gas phase, no zero-point energy; relative to separate molecules; from a machine-learned potential, ±0.7 kcal/mol)

barrier and reaction energy in kcal/mol
pyrrole → CO/C(O)=C/C(C#N)c1ccc[nH]1   33.5   -3.1
hydrogen chloride → COC(O)(Cl)/C=C\C#N   22.3   8.2
phosphaethene → COC(=O)C1C=C=NCP1   20.4   3.7
ammonia → CO/C(O)=C/C(N)C#N   24.2   6.0
hydrogen cyanide → COC1=CC(C#N)N=CO1   39.1   4.8